Isomers, calculated energies in kJ/mol (gas phase, electronic energies; best shapes found; machine-learned potential, ±2 kJ/mol)

isomer,energy
N=C/C(N)=C(\N)CN,0
N=C(CN)C1(N)CN1,57
N/C=C(/N)C1(N)CN1,69
N/C=C(/N)C1([NH3+])[CH-]N1,341